Calculated relative energies of isomers, kcal/mol (electronic energies, gas phase; best shapes found; machine-learned potential)

C1=NP2CSCC2=NC1  0
C1=NP2CSC=C2NC1  9 ± 1
S=CC12CP1N=CCN2  26 ± 1
C=CN1C2SCP1C2=N  32 ± 1
C=C/N=P/CSC=C=N  47 ± 1
C1=C2[N-]CC[N+]#P2CS1  50 ± 2

---

CC(O)C(O)=S  0
OCCC(O)=S  4 ± 1
O[C@@H]1C[C@@]1(O)S  29 ± 1

---

BC(N)C(=O)C1(C)CC1  0
[BH3-]C1[NH2+]CC2(CC2)C1=O  10 ± 1
B[C@@H]1N[C@@]1(O)C1(C)CC1  18 ± 1
[BH2-]=C[NH2+]C(=O)C1(C)CC1  21 ± 1

---

CNCCB(C)C  0
CNC(C)B(C)C  1 ± 1
C/[NH+]=C/C[BH-](C)C  21 ± 1